Lowest calculated barriers found (gas phase, electronic energies; products apart; closed-shell steps only; ±0.03 eV)

{
  "reactant": "CNC(C)C(=O)OC#CF",
  "reactions_ev": [
    {
      "product": "CNC(C)OC#CF.[C-]#[O+]",
      "barrier": 2.17,
      "reaction_energy": 0.56,
      "type": "loss of carbon monoxide"
    },
    {
      "product": "CNC(C)=C=O.O=C=CF",
      "barrier": 2.2,
      "reaction_energy": 0.21
    },
    {
      "product": "CC1C(=O)N1C.OC#CF",
      "barrier": 2.56,
      "reaction_energy": 1.86
    },
    {
      "product": "C/C=C(/O)OC#CF.C=N",
      "barrier": 3.09,
      "reaction_energy": 1.86
    }
  ]
}


{
  "reactant": "CC#CN(C(=O)O)C(=O)O",
  "reactions_ev": [
    {
      "product": "CC#CN=C(O)O.O=C=O",
      "barrier": 0.59,
      "reaction_energy": 0.17,
      "type": "loss of carbon dioxide"
    },
    {
      "product": "CC=C=NC(=O)O.O=C=O",
      "barrier": 1.91,
      "reaction_energy": -0.43,
      "type": "loss of carbon dioxide"
    },
    {
      "product": "CC#CNC(=O)O.O=C=O",
      "barrier": 2.12,
      "reaction_energy": -0.32,
      "type": "loss of carbon dioxide"
    }
  ]
}


{
  "reactant": "C/C(=C\\N)C(C)(O)CN",
  "reactions_ev": [
    {
      "product": "C/C=C\\N.CC(=O)CN",
      "barrier": 2.83,
      "reaction_energy": 0.52
    },
    {
      "product": "C[C@@H]1[C@@H](N)NC[C@]1(C)O",
      "barrier": 2.98,
      "reaction_energy": -0.47
    },
    {
      "product": "C[C@@H]1[C@@H](N)NC[C@@]1(C)O",
      "barrier": 3.07,
      "reaction_energy": -0.35
    },
    {
      "product": "C.C/C(=C\\N)C(=O)CN",
      "barrier": 3.68,
      "reaction_energy": 0.08,
      "type": "loss of methane"
    },
    {
      "product": "CC(=O)/C(C)=C/N.CN",
      "barrier": 3.76,
      "reaction_energy": 0.28,
      "type": "loss of methylamine"
    }
  ]
}


{
  "reactant": "Cc1ccc(N(S)C(=O)O)cc1",
  "reactions_ev": [
    {
      "product": "Cc1ccc(NS)cc1.O=C=O",
      "barrier": 1.75,
      "reaction_energy": -0.19,
      "type": "loss of carbon dioxide"
    },
    {
      "product": "CC1=CC/C(=N/S)C=C1.O=C=O",
      "barrier": 1.85,
      "reaction_energy": 0.74,
      "type": "loss of carbon dioxide"
    }
  ]
}